Computed reactant, transition state and product (gas phase, no zero-point energy; from a machine-learned potential, ±0.7 kcal/mol)

CC[SiH](CC)C(C)OC=O → C=C[SiH](CC)CC.O=CO (loss of formic acid)

26
reactant, positions in Å
C 0.96 1.58 2.30
C 1.37 0.34 1.49
Si 0.90 0.43 -0.32
C 1.50 -1.06 -1.27
C 1.12 -2.42 -0.68
C -0.98 0.64 -0.44
C -1.81 -0.32 0.41
O -1.32 0.45 -1.85
C -2.40 1.11 -2.28
O -3.10 1.83 -1.63
H -0.12 1.73 2.28
H 1.42 2.48 1.89
H 1.26 1.49 3.34
H 0.92 -0.56 1.92
H 2.45 0.19 1.56
H 1.49 1.65 -0.92
H 1.14 -0.98 -2.30
H 2.59 -0.98 -1.33
H 1.57 -3.24 -1.24
H 0.04 -2.57 -0.70
H 1.44 -2.51 0.36
H -1.25 1.66 -0.17
H -1.62 -1.35 0.14
H -1.57 -0.19 1.46
H -2.88 -0.11 0.28
H -2.55 0.89 -3.34

26
transition state, 49.3 kcal/mol above the reactant
C 1.54 1.42 2.35
C 1.63 0.19 1.45
Si 0.88 0.45 -0.25
C 0.98 -1.10 -1.29
C 0.56 -2.40 -0.61
C -0.89 1.01 0.09
C -1.95 0.18 0.50
O -1.09 1.41 -1.92
C -1.97 0.69 -2.46
O -3.01 0.27 -1.88
H 0.51 1.69 2.56
H 2.01 2.29 1.88
H 2.04 1.26 3.30
H 1.14 -0.66 1.93
H 2.68 -0.11 1.31
H 1.57 1.58 -0.91
H 0.42 -0.94 -2.21
H 2.03 -1.17 -1.59
H 0.74 -3.26 -1.25
H -0.50 -2.40 -0.36
H 1.11 -2.57 0.32
H -1.03 2.07 0.24
H -1.73 -0.87 0.69
H -2.70 0.61 1.15
H -2.58 0.19 -0.61
H -1.80 0.37 -3.50

26
product, 8.2 kcal/mol relative to the reactant
C 1.60 0.91 2.85
C 1.55 -0.05 1.66
Si 0.99 0.74 0.06
C 1.26 -0.41 -1.39
C 0.66 -1.80 -1.20
C -0.82 1.21 0.19
C -1.66 0.74 1.13
O -1.58 0.47 -3.12
C -2.51 -0.26 -2.87
O -2.91 -0.61 -1.65
H 0.61 1.33 3.06
H 2.27 1.74 2.65
H 1.94 0.41 3.75
H 0.90 -0.91 1.88
H 2.54 -0.48 1.48
H 1.75 1.99 -0.16
H 0.83 0.06 -2.28
H 2.34 -0.49 -1.57
H 0.79 -2.42 -2.08
H -0.41 -1.75 -0.99
H 1.13 -2.32 -0.36
H -1.23 1.91 -0.54
H -1.32 0.04 1.89
H -2.70 1.04 1.18
H -2.32 -0.18 -1.00
H -3.14 -0.73 -3.63

Changing bonds at start, saddle and product (Å; atoms numbered as listed): C6–O8 1.46, 2.06, 3.47; C7–H25 1.09, 1.28, 2.41; O10–H25 2.74, 1.34, 0.97